Lowest calculated barriers found (electronic energies, gas phase; reactants and products apart; closed-shell steps only; machine-learned potential)

From CN(P)C1(C)CC1

| product | barrier (kcal/mol) | reaction energy (kcal/mol) |
|---|---|---|
| CC[C-](C)[N+](C)=P | 57.3 ± 0.6 | 2.3 ± 0.5 |
| C[NH+](P)C1(C)[CH-]C1 | 75.6 ± 0.5 | 74.3 ± 0.6 |
| C=C1CC1.CNP | 78.7 ± 0.5 | 32.7 ± 0.5 |
| C=C(CC)N(C)P | 97.2 ± 0.5 | -8.6 ± 0.5 |

From C[C@@H](F)[C@H](C)CC[C@H](C)N

| product | barrier (kcal/mol) | reaction energy (kcal/mol) |
|---|---|---|
| C=C[C@H](C)CC[C@H](C)N.F | 61.3 ± 0.7 | 16.6 ± 0.7 |
| C=CCC[C@@H](C)[C@@H](C)F.N | 74.9 ± 0.7 | 16.8 ± 0.7 |
| C=CN.CC[C@@H](C)[C@@H](C)F | 108.7 ± 0.7 | 20.6 ± 0.7 |

From C=C(C)CC(CC)N=N

| product | barrier (kcal/mol) | reaction energy (kcal/mol) |
|---|---|---|
| C=C1CNNC(CC)C1 | 48.3 ± 0.6 | -7.2 ± 0.6 |
| C=C(C)CN/N=C\CC | 49.5 ± 0.7 | 1.6 ± 0.6 |
| CCC1CC(C)(C)N=N1 | 67.5 ± 0.6 | -22.3 ± 0.6 |
| CCC1=NNCC(C)C1 | 87.8 ± 0.6 | -22.7 ± 0.6 |

From C=CC1=C(C)CO[SiH2]1

| product | barrier (kcal/mol) | reaction energy (kcal/mol) |
|---|---|---|
| C=C1CO[SiH2]/C1=C/C | 41.8 ± 0.6 | 8.0 ± 0.6 |
| C/C=C1/[SiH2]OC=C1C | 79.0 ± 0.6 | 1.1 ± 0.6 |

From CC(=O)C1=NN1.FC=C=NCCl

| product | barrier (kcal/mol) | reaction energy (kcal/mol) |
|---|---|---|
| CC(=O)C(=N)N1/C(=N/CCl)C1F | 9.6 ± 0.8 | -70.0 ± 0.8 |
| CC(=O)C1(C(=C\F)/N=C\Cl)NN1 | 17.1 ± 0.8 | -56.7 ± 0.8 |
| CC(=O)C1(/C(=C/F)[N-]CCl)N=[NH+]1 | 20.0 ± 0.8 | -10.5 ± 2.2 |

From C=C(C)CC(=O)C(=O)CC(=C)C

| product | barrier (kcal/mol) | reaction energy (kcal/mol) |
|---|---|---|
| C=C(C)CC1(O)CC(C)=CC1=O | 51.8 ± 0.5 | -16.5 ± 0.5 |
| C=C(C)/C=C(\O)C(=O)CC(=C)C | 74.1 ± 0.5 | -2.1 ± 0.5 |
| C=C(C)CC1(O)C=C(C)CC1=O | 74.1 ± 0.6 | -8.6 ± 0.5 |
| C=C(C)CC(=O)C(C)=O.C=C=C | 114.7 ± 0.5 | 35.8 ± 0.5 |
| C.C#CCC(=O)C(=O)CC(=C)C | 118.8 ± 0.5 | 35.6 ± 0.5 |

From CNCCC=O.N#CSCCF

| product | barrier (kcal/mol) | reaction energy (kcal/mol) |
|---|---|---|
| CN(CCC=O)C(=N)SCCF | 48.5 ± 0.8 | -15.8 ± 0.8 |
| CN/C(=N\CCC=O)SCCF | 68.2 ± 0.9 | -15.7 ± 0.8 |

From C=C=C1OOC1=C=O.CCN(S)CF

| product | barrier (kcal/mol) | reaction energy (kcal/mol) |
|---|---|---|
| C=C=C1OOC1C(=O)SN(CC)CF | 28.3 ± 1.0 | -47.2 ± 1.0 |